Lowest calculated barriers found (electronic energies, gas phase; reactants and products apart; machine-learned potential)

reaction, reaction energy, barrier (kcal/mol)
N=C=NC=O.O=NCCl>>N=C1N=CON(CCl)O1,0.2 ± 0.6,22.6 ± 0.6
N=C=NC=O.O=NCCl>>N=C(/N=C/[O-])[N+](=O)CCl,19.9 ± 0.6,23.6 ± 0.6
N=C=NC=O.O=NCCl>>N=C=NC(O)O/N=C/Cl,-22.5 ± 0.6,30.3 ± 0.7
N=C=NC=O.O=NCCl>>N/C(=N/C=O)O/N=C/Cl,-36.5 ± 0.6,31.7 ± 0.7
C[C@H](F)[C@]1(C=N)CN1>>C=[NH+][C-](C=N)C(C)F,9.4 ± 0.6,45.3 ± 0.6
C[C@H](F)[C@]1(C=N)CN1>>C=N/C(=C\N)C(C)F,-9.1 ± 0.6,49.0 ± 0.6
C[C@H](F)[C@]1(C=N)CN1>>C=CC1(C=N)CN1.F,18.0 ± 0.6,66.5 ± 0.6
C[C@H](F)[C@]1(C=N)CN1>>C[C@H](F)[C@]1([C-]=N)C[NH2+]1,69.8 ± 0.6,72.2 ± 0.6
C[C@H]1CO[C@]1(N=O)C(Cl)=C=O>>CC1COC(=O)C(Cl)=C1N=O,-44.9 ± 2.1,31.7 ± 2.1
C[C@H]1CO[C@]1(N=O)C(Cl)=C=O>>CC(C=O)/C(=N\O)C(Cl)=C=O,-34.6 ± 0.8,46.2 ± 2.2
C[C@H]1CO[C@]1(N=O)C(Cl)=C=O>>CC1=C(N=O)OC1.OC#CCl,60.6 ± 2.1,76.4 ± 0.8
C#C[C@H]1C(C)=C[C@H]1Br>>C#C/C=C(C)\C=C\Br,-11.3 ± 0.6,32.4 ± 0.6